Easiest reactions found, calculated (electronic energies, gas phase; reactants and products apart; closed-shell steps only; from a machine-learned potential, ±3 kJ/mol)

From CC(=O)CO.CP(C)C
  C.CC(=O)COP(C)C   barrier 307 kJ/mol, ΔE -33 kJ/mol
  CP(C)CC(C)(O)CO   barrier 324 kJ/mol, ΔE -42 kJ/mol
  CC(=O)CP(C)C.CO   barrier 379 kJ/mol, ΔE 16 kJ/mol
  C.CP(C)CC(=O)CO   barrier 388 kJ/mol, ΔE -11 kJ/mol